Easiest reactions found, calculated (gas phase, no zero-point energy; closed-shell steps only; from a machine-learned potential)

CN1CC(=O)[Si]2(S)CN1P2
→ CN1CC(=O)[Si](=S)CN1P: activation energy 190 ± 3 kJ/mol; energy change 55 ± 3 kJ/mol
→ CN1CC(=O)[Si](=S)PN1C: activation energy 214 ± 3 kJ/mol; energy change 12 ± 3 kJ/mol
→ CN1C[C@]2(O)P3N1C[Si@@]32S: activation energy 309 ± 3 kJ/mol; energy change 60 ± 3 kJ/mol
C#CCCC(=O)CCC(C)=O
→ C#CCCC1(O)CC=C(C)O1: activation energy 185 ± 2 kJ/mol; energy change 32 ± 2 kJ/mol
→ C#CC/C=C1/CCC(C)(O)O1: activation energy 205 ± 2 kJ/mol; energy change 33 ± 2 kJ/mol
→ C#CCCC1(O)CCC(=C)O1: activation energy 220 ± 2 kJ/mol; energy change 34 ± 2 kJ/mol
→ C#CCC/C(O)=C/CC(C)=O: activation energy 304 ± 2 kJ/mol; energy change 38 ± 2 kJ/mol
→ C#CC/C=C(\O)CCC(C)=O: activation energy 316 ± 2 kJ/mol; energy change 42 ± 2 kJ/mol
→ CC(=O)CCC1CC=C=CO1: activation energy 329 ± 2 kJ/mol; energy change 129 ± 2 kJ/mol
→ C=C1CCC(=O)C1CC(C)=O: activation energy 332 ± 9 kJ/mol; energy change -120 ± 2 kJ/mol
→ C=C1CC1C(=O)CCC(C)=O: activation energy 358 ± 2 kJ/mol; energy change 16 ± 2 kJ/mol
→ CC(=O)CCC1=CCC=CO1: activation energy 372 ± 2 kJ/mol; energy change -64 ± 2 kJ/mol
CC(C)(C)CC(=O)COS(C)(=O)=O
→ CC(C)(C)C/C(O)=C/OS(C)(=O)=O: activation energy 234 ± 4 kJ/mol; energy change 33 ± 4 kJ/mol